Partners for C/C=C/SC: lowest calculated barriers found (gas phase, electronic energies; relative to separate molecules; closed-shell steps only; from a machine-learned potential, ±2 kJ/mol)

| partner | products | barrier (kJ/mol) | reaction energy (kJ/mol) |
|---|---|---|---|
| formonitrile oxide | CS[C@H]1ON=C[C@@H]1C | 50 | -188 |
| formic acid | CCC(OC=O)SC | 127 | -58 |
| acetic acid | CCC(OC(C)=O)SC | 132 | -56 |
| hydrogen cyanide | C=CC(C=N)SC | 156 | -25 |
| silane | CCC([SiH3])SC | 218 | -111 |
| hydrazine | CCC(NN)SC | 229 | -84 |